Computed reactions, easiest found (electronic energies, gas phase; relative to separate molecules; from a machine-learned potential, ±1.9 kJ/mol)

# C=NC.[N-]=[N+]=N

| product | barrier (kJ/mol) | reaction energy (kJ/mol) | kind |
|---|---|---|---|
| CNCN=[N+]=[N-] | 38 | -70 | addition |
| CN1CNN=N1 | 98 | -50 | [3+2] cycloaddition |
| CN1CN=NN1 | 124 | -11 | [3+2] cycloaddition |
| C=[N+](C)[N-]N=N | 127 | +89 | addition |
| CN(C)N=[N+]=[N-] | 167 | +29 | addition |
| CN1CN1N=N | 185 | +109 | [2+1] cycloaddition |


# C/N=C\[SiH3].[N-]=[N+]=N

| product | barrier (kJ/mol) | reaction energy (kJ/mol) | kind |
|---|---|---|---|
| CNC([SiH3])N=[N+]=[N-] | 25 | -70 | addition |
| C/N=C\[SiH2]NN=N | 109 | -127 | addition |
| CN1NN=NC1[SiH3] | 109 | -19 | [3+2] cycloaddition |
| C/N=C\[SiH2]N[NH+]=[N-] | 171 | -2 | addition |
| C/N=C\N([SiH3])N=N | 172 | -106 |  |


# Br.C/N=C/C#N

| product | barrier (kJ/mol) | reaction energy (kJ/mol) | kind |
|---|---|---|---|
| C/N=C/C(=N)Br | 139 | -37 | addition |
| CN(Br)CC#N | 282 | +19 | addition |